Calculated reaction path (gas phase, no zero-point energy; ±0.5 kcal/mol)

CC(=O)C(O)(O)CO → C=O.CC(O)=C(O)O (loss of formaldehyde)

16
reactant, positions in Å
C -1.624 1.483 0.316
C -0.724 0.326 0.617
O -0.709 -0.255 1.682
C 0.275 -0.079 -0.480
O -0.405 -0.043 -1.694
O 1.292 0.897 -0.497
C 0.881 -1.449 -0.210
O 1.767 -1.394 0.892
H -1.055 2.280 -0.156
H -2.382 1.162 -0.399
H -2.095 1.827 1.231
H 0.258 -0.003 -2.388
H 1.988 0.560 0.083
H 0.084 -2.178 -0.060
H 1.469 -1.739 -1.079
H 1.209 -1.260 1.667

16
transition state, 44 kcal/mol above the reactant
C -1.830 0.697 0.238
C -0.366 0.600 0.510
O 0.058 0.426 1.728
C 0.561 0.520 -0.535
O 0.113 0.751 -1.796
O 1.885 0.763 -0.373
C 0.591 -1.401 -0.109
O 1.313 -1.460 0.964
H -2.055 1.644 -0.251
H -2.155 -0.096 -0.436
H -2.370 0.624 1.176
H 0.883 0.729 -2.373
H 2.217 0.102 0.266
H -0.435 -1.781 -0.080
H 1.089 -1.551 -1.071
H 0.731 -0.433 1.665

16
product, 29 kcal/mol relative to the reactant
C -1.674 0.445 0.523
C -0.195 0.569 0.496
O 0.511 0.287 1.657
C 0.548 0.988 -0.535
O 0.044 1.316 -1.743
O 1.893 1.111 -0.475
C 0.467 -1.957 -0.514
O 0.666 -2.338 0.619
H -2.103 0.754 -0.428
H -1.974 -0.587 0.722
H -2.091 1.065 1.316
H 0.722 1.814 -2.209
H 2.129 0.927 0.446
H -0.542 -1.939 -0.948
H 1.292 -1.645 -1.169
H 0.539 -0.676 1.764

Changing bonds at start, saddle and product (Å; atoms numbered as listed): C4-C7 1.52, 1.97, 2.95; O8-H16 0.96, 1.37, 2.02; O3-H16 2.17, 1.09, 0.97